Calculated relative energies of isomers, kcal/mol (electronic energies, gas phase; best shapes found; ±0.6 kcal/mol)

C=CCP(C)OC(C)=O  0
CC1OCC=CP(C)O1  16
C=CCP(C)OC(=C)O  26

CC1(Cl)C=NCCN1  0
CC1NCCN=C1Cl  3
C=NC(C)/C(Cl)=N\C  24
C=N[C@H](C)[C@H](Cl)N=C  25
CC1[NH2+]CC=N[C-]1Cl  60

CC[C@]1(SC)S[C@@]1(C)CCCl  0
CC[C@]1(SC)S[C@]1(C)CCCl  0
CC(C)C(=S)C(C)(S)CCCl  2
C/C=C(\SC)C(C)(S)CCCl  5

CN(C=O)CCCCCl  0
CN1CC[C@H](CCl)[C@@H]1O  8
CNCCC(C=O)CCl  17